Calculated barriers for different R in [R]C(O)=CC(C)=O (loss of methane) (gas phase, electronic energies; products apart; closed-shell steps only; lowest routes found)

R = chloromethyl: CC(=O)/C=C(\O)CCl → C.O=C=CC(=O)CCl

| R | barrier (kcal/mol) | reaction energy (kcal/mol) |
|---|---|---|
| methoxy | 45.7 ± 0.4 | 1.6 ± 0.3 |
| amino | 59.7 ± 0.5 | 19.9 ± 0.5 |
| bromo | 60.6 ± 0.5 | 14.4 ± 0.5 |
| cyclopropyl | 60.7 ± 0.4 | 21.1 ± 0.4 |
| mercapto | 61.8 ± 0.5 | 18.7 ± 0.5 |
| 4-fluorophenyl | 63.5 ± 0.9 | 23.8 ± 0.9 |
| tert-butyl | 63.5 ± 0.5 | 23.8 ± 0.4 |
| ethyl | 64.1 ± 0.4 | 23.5 ± 0.3 |
| methylsulfonyl | 64.2 ± 0.7 | 19.8 ± 0.7 |
| propynyl | 64.3 ± 0.4 | 23.6 ± 0.4 |
| isopropenyl | 64.3 ± 0.4 | 24.9 ± 0.4 |
| dimethylphosphino | 64.4 ± 0.7 | 23.4 ± 0.6 |
| 2-oxopropyl | 64.8 ± 0.4 | 23.0 ± 0.4 |
| oxiranyl | 64.9 ± 0.4 | 21.3 ± 0.4 |
| chloromethyl | 65.4 ± 0.6 | 23.4 ± 0.6 |
| cyano | 65.7 ± 0.6 | 24.8 ± 0.6 |
| silyl | 65.8 ± 0.5 | 26.9 ± 0.5 |
| formyl | 67.9 ± 0.3 | 21.9 ± 0.3 |
| acetyl | 69.2 ± 0.4 | 20.5 ± 0.4 |
| dihydroxyboryl | 71.7 ± 0.6 | 25.0 ± 0.6 |